Lowest calculated barriers found (gas phase, no zero-point energy; reactants and products apart; closed-shell steps only)

Reactant: C[BH-](C)[O+](C)COCCN
Product: C=O.CCN.COB(C)C
Barrier: 68.7 ± 0.7 kcal/mol
Reaction energy: -25.5 ± 0.7 kcal/mol

* * *

Reactant: CCN1CN=C(C)C=N1
Product: C=N/C(C)=C\N=N\CC
Barrier: 31.0 ± 0.6 kcal/mol
Reaction energy: 21.9 ± 0.6 kcal/mol

Reactant: CCN1CN=C(C)C=N1
Product: CCN1C=NC(C)=CN1
Barrier: 55.4 ± 0.6 kcal/mol
Reaction energy: 8.0 ± 0.6 kcal/mol

Reactant: CCN1CN=C(C)C=N1
Product: CCN1CN=NC=C1C
Barrier: 65.9 ± 0.8 kcal/mol
Reaction energy: 7.6 ± 0.6 kcal/mol

Reactant: CCN1CN=C(C)C=N1
Product: C=C.CC1=NCN=NC1
Barrier: 68.4 ± 0.6 kcal/mol
Reaction energy: 30.2 ± 0.6 kcal/mol

* * *

Reactant: CC#CC/C=C\CCl
Product: C=C/C=C/C#CC.Cl
Barrier: 43.5 ± 0.6 kcal/mol
Reaction energy: 9.2 ± 0.6 kcal/mol

Reactant: CC#CC/C=C\CCl
Product: C/C=C1\CC1/C=C/Cl
Barrier: 50.8 ± 0.6 kcal/mol
Reaction energy: 4.4 ± 0.6 kcal/mol

Reactant: CC#CC/C=C\CCl
Product: C/C=C1\CC1/C=C\Cl
Barrier: 52.6 ± 0.6 kcal/mol
Reaction energy: 3.5 ± 0.6 kcal/mol

Reactant: CC#CC/C=C\CCl
Product: C=C=C1CC1CCCl
Barrier: 57.3 ± 0.6 kcal/mol
Reaction energy: 14.9 ± 0.6 kcal/mol

Reactant: CC#CC/C=C\CCl
Product: CC1=CC1/C=C\CCl
Barrier: 72.8 ± 0.6 kcal/mol
Reaction energy: 16.4 ± 0.6 kcal/mol

Reactant: CC#CC/C=C\CCl
Product: CC(Cl)=C1CC=CC1
Barrier: 76.2 ± 2.1 kcal/mol
Reaction energy: -33.4 ± 0.6 kcal/mol

* * *

Reactant: C=C1C[Si]1(F)P.C=C=C(N)ON
Product: C=C(C[C@@H]1C[Si@@]1(F)P)C(=N)ON
Barrier: 12.2 ± 0.8 kcal/mol
Reaction energy: -62.0 ± 0.8 kcal/mol

* * *

Reactant: COCC(=N)C(=O)SC
Product: COCC#N.CS.[C-]#[O+]
Barrier: 58.0 ± 0.6 kcal/mol
Reaction energy: 21.8 ± 0.6 kcal/mol

Reactant: COCC(=N)C(=O)SC
Product: C=S.COCC(N)=C=O
Barrier: 61.6 ± 0.6 kcal/mol
Reaction energy: 51.6 ± 0.6 kcal/mol

Reactant: COCC(=N)C(=O)SC
Product: CO/C=C([NH-])/C(O)=[S+]/C
Barrier: 61.6 ± 0.6 kcal/mol
Reaction energy: 57.2 ± 2.1 kcal/mol

Reactant: COCC(=N)C(=O)SC
Product: COC[C]NC(=O)SC
Barrier: 68.4 ± 0.6 kcal/mol
Reaction energy: 31.7 ± 0.6 kcal/mol

Reactant: COCC(=N)C(=O)SC
Product: CO/C=C(/N)C(=O)SC
Barrier: 90.8 ± 0.6 kcal/mol
Reaction energy: 2.6 ± 0.6 kcal/mol

Reactant: COCC(=N)C(=O)SC
Product: CSC1(O)COCC1=N
Barrier: 93.2 ± 0.7 kcal/mol
Reaction energy: 2.9 ± 0.6 kcal/mol

Reactant: COCC(=N)C(=O)SC
Product: COC/C=N/C(=O)SC
Barrier: 98.3 ± 2.1 kcal/mol
Reaction energy: 3.5 ± 0.6 kcal/mol

Reactant: COCC(=N)C(=O)SC
Product: COC.CSC(=O)C#N
Barrier: 102.6 ± 0.6 kcal/mol
Reaction energy: 18.8 ± 0.6 kcal/mol

* * *

Reactant: COC(C)CC(O)O
Product: COC(C)CC=O.O
Barrier: 43.7 ± 0.3 kcal/mol
Reaction energy: 13.9 ± 0.3 kcal/mol

Reactant: COC(C)CC(O)O
Product: C=CCC(O)O.CO
Barrier: 72.4 ± 0.3 kcal/mol
Reaction energy: 21.0 ± 0.3 kcal/mol

Reactant: COC(C)CC(O)O
Product: COC(C)/C=C\O.O
Barrier: 75.8 ± 0.3 kcal/mol
Reaction energy: 19.2 ± 0.3 kcal/mol